Calculated reaction energies (electronic energies, gas phase; reactants and products apart; closed-shell steps only; machine-learned potential, ±0.7 kcal/mol)

reaction, reaction energy (kcal/mol)
FB(F)F.O=S(=O)(Cl)CC1CO1 >> C=[O+]C(CS(=O)(=O)Cl)[B-](F)(F)F  22.5
CN1C[C@@H]2ON[C@H]1C(=O)[C@@H]2Cl >> CNC[C@@H]1ON=CC(=O)[C@@H]1Cl  -0.1
CN1C[C@@H]2ON[C@H]1C(=O)[C@@H]2Cl >> CN1CC=C(Cl)C(=O)C1NO  1.4
CN1C[C@@H]2ON[C@H]1C(=O)[C@@H]2Cl >> CN1C[C@@H]2ON3[C@H]1[C@]3(O)[C@@H]2Cl  14.4
CN1C[C@@H]2ON[C@H]1C(=O)[C@@H]2Cl >> C[N+]12CC3ON[C-]1C2(O)C3Cl  44.7
CC/N=C/C(C)(S)NC >> CC/N=C/C(C)([S-])[NH2+]C  10.1
CC/N=C/C(C)(S)NC >> C=N.CCN/C=C(\C)S  23.6
CC/N=C/C(C)(S)NC >> C/C=N/C=C(\C)S.CN  14.6
CN(CBr)C(=O)CC=O >> CN(CBr)/C(O)=C\C=O  17.4
CN(CBr)C(=O)CC=O >> CN(CBr)C(=O)/C=C/O  4.8
CN(CBr)C(=O)CC=O >> CNCBr.O=C=CC=O  31.3
CN(CBr)C(=O)CC=O >> O=C1CC(O)CN1CBr  -12.5
CC(C)[C@@H](S)[C@@H](S)C(=S)Cl >> CC(C)[C@H]1SC(=S)[C@@H]1S.Cl  0.2
CC(C)[C@@H](S)[C@@H](S)C(=S)Cl >> CC(C)[C@@H](S)[C@H]1SC1=S.Cl  11.1
CC(C)[C@@H](S)[C@@H](S)C(=S)Cl >> CC(C)[C@H]1S[C@](S)(Cl)[C@@H]1S  -2.2
CC(C)[C@@H](S)[C@@H](S)C(=S)Cl >> CC(C)=CS.S/C=C(\S)Cl  24.2
CC(C)[C@@H](S)[C@@H](S)C(=S)Cl >> CC(C)C(S)C(S)=C=S.Cl  17.6
CC(C)[C@@H](S)[C@@H](S)C(=S)Cl >> CC(C)C(S)/C(S)=C(\S)Cl  0.6
F.O=S(=O)(Cl)CCCO >> O=S(O)(F)(Cl)CCCO  38.9
F.O=S(=O)(Cl)CCCO >> Cl.O=S(=O)(F)CCCO  -5.5
CC#CCC(=O)N(C)CCCO >> CC#C/C=C(/O)N(C)CCCO  22.6
CC#CCC(=O)N(C)CCCO >> CC1=C=CC(N(C)CCCO)O1  62.0
CC#CCC(=O)N(C)CCCO >> C=O.CC#CCC(=O)N(C)CC  23.3
C#CC(C)OP.C=CC1=CNO1 >> C[C@@H](OP)C1=CCC=C2ON[C@H]21  -54.1
C#CC(C)OP.C=CC1=CNO1 >> C[C@@H](OP)C1=CCC=C2ON[C@@H]21  -55.6
C#CC(C)OP.C=CC1=CNO1 >> C=C[C@@]1(/C=C/[C@H](C)OP)C=NO1  -47.2
C=CC=C.O=S(=O)(Cl)CO >> C=CCCOCS(=O)(=O)Cl  -10.7
C=CC=C.O=S(=O)(Cl)CO >> O=S(=O)(CO)C/C=C\CCl  -21.1
C=CC=C.O=S(=O)(Cl)CO >> C=CC(C)OS(=O)(Cl)=CO  33.7
C=CC=C.O=S(=O)(Cl)CO >> O=S1(Cl)(CO)CC=CCO1  17.5
CP(C)CS(=O)(=O)Cl.c1cc[nH]c1 >> CP(C)CS(=O)(O)(Cl)n1cccc1  39.4
CP(C)CS(=O)(=O)Cl.c1cc[nH]c1 >> CP(CC1C=CCN1)CS(=O)(=O)Cl  5.9
C=C(C)CN(C)C(=O)CB(O)O >> C=C(C)CO/C(CB(O)O)=N/C  20.6
C=C(C)CN(C)C(=O)CB(O)O >> C=C(C)C[NH+](C)C(=O)C=[B-](O)O  25.7
C=C(C)CN(C)C(=O)CB(O)O >> C=C1COC(CB(O)O)N(C)C1  19.9
C=C(C)CN(C)C(=O)CB(O)O >> C=NCC(=C)C.O=CCB(O)O  38.3
C=CC1=CCCS1(=O)=O >> C=CC1=S(=O)(O)CC=C1  43.3
C=CC1=CCCS1(=O)=O >> C=CC1(/C=C\C)OS1=O  26.8
C=CC1=CCCS1(=O)=O >> C=CC(/C=C\C)=S(=O)=O  30.7
C=CC1=CCCS1(=O)=O >> C=C[C@@]12CC[C@@H]1S2(=O)=O  40.0
C=CC1=CCCS1(=O)=O >> O=S12=C3C(CC1)C3CO2  62.8